Computed reactant, transition state and product (gas phase, no zero-point energy; ±0.7 kcal/mol)

C=C(O)C(CCC)P(C)N → CCC/C=C(\C)O.CP=N

Reactant (Å):
C -0.25 -2.54 0.27
C -0.68 -1.59 -0.56
O -1.33 -1.97 -1.70
C -0.45 -0.12 -0.38
C -0.43 0.32 1.09
C -0.69 1.81 1.27
C -0.59 2.23 2.73
P 1.16 0.45 -1.19
C 0.91 -0.16 -2.89
N 2.30 -0.67 -0.66
H -0.43 -3.58 0.05
H 0.25 -2.28 1.19
H -1.60 -1.19 -2.18
H -1.25 0.42 -0.89
H -1.19 -0.25 1.64
H 0.53 0.06 1.54
H -1.69 2.04 0.88
H 0.02 2.38 0.67
H -0.80 3.29 2.85
H 0.41 2.04 3.12
H -1.30 1.67 3.34
H 0.74 -1.24 -2.93
H 0.06 0.35 -3.35
H 1.80 0.08 -3.47
H 2.86 -0.37 0.13
H 2.00 -1.63 -0.55

Transition state (Å), 31 kcal/mol above it:
C 0.18 -2.42 0.12
C -0.66 -1.51 -0.58
O -1.24 -1.99 -1.70
C -0.60 -0.12 -0.33
C -0.48 0.35 1.12
C -0.71 1.85 1.26
C -0.55 2.32 2.69
P 1.26 0.34 -1.16
C 0.91 -0.21 -2.88
N 2.25 -0.84 -0.64
H 0.07 -3.46 -0.18
H 0.23 -2.27 1.19
H -1.65 -1.27 -2.18
H -1.30 0.47 -0.91
H -1.20 -0.18 1.74
H 0.51 0.10 1.51
H -1.72 2.09 0.90
H -0.01 2.38 0.61
H -0.73 3.39 2.78
H 0.46 2.12 3.06
H -1.25 1.81 3.35
H 0.78 -1.29 -2.95
H 0.04 0.31 -3.28
H 1.78 0.07 -3.48
H 2.72 -0.57 0.22
H 1.28 -1.96 -0.25

Product (Å), at +23 kcal/mol:
C 0.10 -2.50 0.06
C -0.74 -1.49 -0.65
O -1.08 -1.94 -1.90
C -1.11 -0.30 -0.18
C -0.80 0.24 1.19
C -0.96 1.75 1.27
C -0.61 2.30 2.64
P 1.83 0.60 -1.17
C 1.39 -0.02 -2.83
N 2.77 -0.54 -0.63
H -0.32 -3.49 -0.08
H 0.16 -2.28 1.12
H -1.62 -1.27 -2.33
H -1.73 0.33 -0.82
H -1.46 -0.22 1.94
H 0.22 -0.03 1.48
H -1.99 2.01 1.02
H -0.33 2.21 0.51
H -0.75 3.38 2.68
H 0.43 2.09 2.89
H -1.23 1.85 3.41
H 1.35 -1.11 -2.84
H 0.43 0.40 -3.15
H 2.16 0.32 -3.53
H 3.13 -0.29 0.29
H 1.11 -2.49 -0.36

Bond lengths, start to saddle to product (Å; atoms in order): C4–P8 1.89, 2.09, 3.23; N10–H26 1.01, 1.53, 2.57; C1–H26 2.56, 1.24, 1.09


N/C=N\C[SiH3] → C1=NC[SiH2]N1.[H][H] (loss of hydrogen)

Reactant (Å):
N -0.40 -0.16 -1.93
C -1.02 -0.90 -0.94
N -1.06 -0.67 0.31
C -0.41 0.52 0.82
Si 1.36 0.12 1.32
H -0.15 0.79 -1.73
H -0.71 -0.33 -2.87
H -1.48 -1.81 -1.31
H -0.43 1.38 0.14
H -0.95 0.84 1.72
H 1.35 -0.93 2.36
H 2.02 1.33 1.85
H 2.11 -0.36 0.14

Transition state (Å), 54 kcal/mol above it:
N 0.14 -0.64 -1.09
C -1.24 -0.66 -0.82
N -1.72 -0.08 0.21
C -0.70 0.58 1.04
Si 1.04 0.03 0.52
H 0.83 0.49 -1.24
H 0.47 -1.41 -1.66
H -1.90 -1.17 -1.51
H -0.79 1.66 0.92
H -0.90 0.37 2.09
H 1.49 -1.33 0.94
H 2.04 0.86 1.25
H 1.47 1.11 -0.79

Product (Å), at -3 kcal/mol:
N 0.08 -1.16 -0.68
C -1.28 -0.90 -0.65
N -1.82 -0.22 0.29
C -0.83 0.22 1.29
Si 0.84 -0.47 0.73
H 1.55 2.22 -1.83
H 0.44 -1.72 -1.42
H -1.88 -1.29 -1.46
H -0.85 1.31 1.35
H -1.14 -0.14 2.27
H 1.45 -1.48 1.61
H 1.87 0.53 0.38
H 1.80 2.90 -2.01

Bond lengths, start to saddle to product (Å; atoms in order): N1–H6 1.00, 1.33, 3.87; Si5–H13 1.48, 1.76, 4.44; N1–Si5 3.70, 1.97, 1.74; H6–H13 3.16, 1.00, 0.74


N=COC(N)(CN)C(=O)F → N/C=C(\N)C(=O)F.NC=O

Reactant (Å):
N 1.16 -1.11 -1.60
C 1.24 -1.54 -0.41
O 0.62 -1.04 0.67
C -0.16 0.22 0.76
N -1.39 -0.02 1.40
C -0.42 0.97 -0.54
N -1.39 0.25 -1.35
C 0.75 1.02 1.69
O 0.58 1.30 2.82
F 1.88 1.38 1.04
H 1.74 -1.69 -2.19
H 1.83 -2.39 -0.09
H -1.29 -0.53 2.27
H -2.02 -0.47 0.76
H 0.53 1.15 -1.05
H -0.84 1.93 -0.24
H -0.89 -0.36 -1.98
H -1.94 0.90 -1.89

Transition state (Å), 26 kcal/mol above it:
N 1.29 -1.15 -1.32
C 1.77 -1.35 -0.11
O 1.05 -1.26 0.92
C -0.56 0.47 0.73
N -1.57 -0.19 1.22
C -0.47 0.79 -0.66
N -1.67 0.40 -1.39
C 0.45 0.92 1.73
O 0.33 0.85 2.91
F 1.48 1.55 1.15
H 2.04 -1.14 -2.01
H 2.83 -1.59 0.02
H -1.53 -0.54 2.16
H -2.26 -0.50 0.55
H 0.40 0.00 -1.03
H -0.06 1.77 -0.86
H -1.42 -0.25 -2.13
H -2.13 1.19 -1.81

Product (Å), at -16 kcal/mol:
N 1.82 -1.56 -0.38
C 1.66 -2.25 0.78
O 0.59 -2.51 1.29
C -0.62 0.91 0.25
N -1.30 -0.13 0.90
C -1.07 1.58 -0.83
N -2.27 1.32 -1.46
C 0.63 1.30 0.89
O 1.15 0.79 1.83
F 1.22 2.37 0.29
H 2.73 -1.24 -0.64
H 2.61 -2.59 1.20
H -0.68 -0.80 1.33
H -1.97 -0.62 0.32
H 1.02 -1.08 -0.77
H -0.52 2.43 -1.20
H -2.66 0.40 -1.35
H -2.34 1.66 -2.40

Bond lengths, start to saddle to product (Å; atoms in order): O3–C4 1.48, 2.37, 3.77; C6–H15 1.09, 1.23, 3.39; N1–H15 2.41, 1.49, 1.01